Isomers by computed energy, kJ/mol (electronic energies, gas phase; best shapes found; from a machine-learned potential, ±3 kJ/mol)

CCC(C)(N)OC(=O)S  0
CCC(C)(N)OC(O)=S  39
CC[C@@]1(C)N[C@](O)(S)O1  118

---

C[C@@H]1CS[C@@]2(F)CC[C@@]12O  0
CCCSC1(F)CCC1=O  40
C=C(F)SCC(C)C(=C)O  72
C=C(C)[C@]1(O)CC[C@]1(F)S  78
C[C@H](CS)[C@]1(O)CC=C1F  111